Easiest reactions found, calculated (gas phase, electronic energies; products apart; closed-shell steps only)

reactant: CC(Cl)(Cl)OCOCON
product: C=C(Cl)OCOCON.Cl
barrier: 43 ± 1 kcal/mol
reaction energy: 20 ± 1 kcal/mol

reactant: CC(Cl)(Cl)OCOCON
product: CC(Cl)(Cl)OCOC=O.N
barrier: 58 ± 2 kcal/mol
reaction energy: -46 ± 1 kcal/mol

reactant: C[C@@H]1C[Si@@H](C)OC1=S
product: CC1=C(S)O[SiH](C)C1
barrier: 62 ± 1 kcal/mol
reaction energy: 9 ± 1 kcal/mol

reactant: C[C@@H]1C[Si@@H](C)OC1=S
product: CC(C=S)C[Si](C)=O
barrier: 63 ± 1 kcal/mol
reaction energy: 27 ± 1 kcal/mol

reactant: C[C@@H]1C[Si@@H](C)OC1=S
product: CC(=C=S)C[SiH](C)O
barrier: 77 ± 1 kcal/mol
reaction energy: 17 ± 1 kcal/mol

reactant: C[C@@H]1C[Si@@H](C)OC1=S
product: C[Si@@H]1C[C@H]2C[C@@]2(S)O1
barrier: 82 ± 2 kcal/mol
reaction energy: 26 ± 1 kcal/mol